Lowest calculated barriers found (electronic energies, gas phase; products apart; closed-shell steps only; from a machine-learned potential, ±0.5 kcal/mol)

**Cn1ncc(=O)o1**
- C[n+]1cc([O-])on1: energy change +5.3 kcal/mol, Ea = 61.6 kcal/mol
- C=N/[NH+]=C\C(=O)[O-]: energy change +11.0 kcal/mol, Ea = 81.6 kcal/mol


**CCOC(=O)C(O)=S**
- CCOC(=O)C(=O)S: energy change -1.7 kcal/mol, Ea = 33.2 kcal/mol
- C=C.O=C(O)C(O)=S: energy change +22.5 kcal/mol, Ea = 52.8 kcal/mol


**CC(=O)/C(C)=C(\C)C(N)O**
- CC(=O)/C(C)=C(\C)C=O.N: energy change +7.2 kcal/mol, Ea = 40.8 kcal/mol
- CC(=O)/C(C)=C(\C)C=N.O: energy change +10.0 kcal/mol, Ea = 52.8 kcal/mol
- C/C=C(/C)C(C)=O.NC=O: energy change -2.3 kcal/mol, Ea = 71.5 kcal/mol
- C.C=C(C(C)=C=O)C(N)O: energy change +20.0 kcal/mol, Ea = 82.7 kcal/mol


**CPC(C)=C=O**
- C/P=C(/C)C=O: energy change +1.4 kcal/mol, Ea = 49.9 kcal/mol
- CC1C(=O)P1C: energy change +11.8 kcal/mol, Ea = 57.0 kcal/mol
- C=P.CC#CO: energy change +63.1 kcal/mol, Ea = 62.9 kcal/mol
- C=P.CC=C=O: energy change +34.0 kcal/mol, Ea = 71.5 kcal/mol
- CC1=P(C)=C1O: energy change +22.0 kcal/mol, Ea = 74.6 kcal/mol
- C=C(C=O)PC: energy change +2.8 kcal/mol, Ea = 76.2 kcal/mol